Computed activation energies (gas phase, no zero-point energy; machine-learned potential)

Start: N=C(C(=O)C(N)(O)F)C(F)=S
* N.N=C(C(=O)C(=O)F)C(F)=S, barrier 177 ± 3 kJ/mol
* F.N=C(O)C(=O)C(=N)C(F)=S, barrier 182 ± 3 kJ/mol
* N=C(F)C(=O)C(=N)C(F)=S.O, barrier 289 ± 3 kJ/mol


Start: C=CC(C)(N)CC(=C)C
* C=C(C)CC/C=C(/C)N, barrier 171 ± 3 kJ/mol
* C=C1CCCC(C)(N)C1, barrier 204 ± 3 kJ/mol
* C=C1C[C@H](C)[C@](C)(N)C1, barrier 263 ± 9 kJ/mol
* C=C(C)C.C=C=C(C)N, barrier 278 ± 3 kJ/mol
* C=CC1(C)CC(C)(C)N1, barrier 291 ± 9 kJ/mol
* CC1=CC(C)(N)CCC1, barrier 299 ± 3 kJ/mol
* C=[C-]C(C)([NH3+])CC(=C)C, barrier 301 ± 3 kJ/mol
* C=CC(=C)CC(=C)C.N, barrier 307 ± 3 kJ/mol
* C=C.C=C(C)CC(C)=N, barrier 425 ± 3 kJ/mol